Loss of water: 10 computed examples (electronic energies, gas phase; products apart; closed-shell steps only; from a machine-learned potential)

(barrier, reaction energy; kJ/mol)
OC1(S)CCNS1 → O.S=C1CCNS1: 161 ± 2, +11 ± 2
CC(O)(O)[SiH2]OC/N=C/O → CC(=O)[SiH2]OC/N=C/O.O: 185 ± 3, +48 ± 3
CSC(C)OO → CSC(C)=O.O: 205 ± 9, -277 ± 2
C[C@@H]1CC=N[C@@](N)(O)C1=O → CC1CC=NC(=N)C1=O.O: 234 ± 3, +64 ± 3
CCC(=O)/C(=C/Cl)CNO → CCC(=O)/C(C=N)=C/Cl.O: 238 ± 3, -103 ± 3
C[C@@H]1CC[C@](C)(O)C1=O → CC1=CCC(C)C1=O.O: 294 ± 2, +30 ± 2
C/N=C\CCCO → C=CC/C=N\C.O: 309 ± 2, +53 ± 2
C/C=C(\F)SC(C)O → C=CS/C(F)=C/C.O: 320 ± 2, +72 ± 2
CCC=C=CC(O)Cl → CCC=C=C=CCl.O: 325 ± 2, +102 ± 2
C/N=C/CCC(=O)O → C/N=C/CC=C=O.O: 341 ± 2, +167 ± 2